Loss of water: 20 computed examples (gas phase, electronic energies; reactants and products apart; closed-shell steps only; ±0.6 kcal/mol)

(barrier, reaction energy; kcal/mol)
CC(C)CC(N)(O)C#N → CC(C)CC(=N)C#N.O: 57, 10
CCC(C)C(=O)CNO → CCC(C)C(=O)C=N.O: 54, -24
OC1OC=NP1 → O.c1npco1: 50, -2
C=C([C@@H](C)CC)[C@@]1(O)C[C@H]1C → C=C(C1=C[C@H]1C)[C@@H](C)CC.O: 82, 32
NC1CCCP1O → NC1CCC=P1.O: 63, 33
CC(C)CC(N)(O)C#N → CC(C)/C=C(\N)C#N.O: 64, 10
C[C@@H]1N[SiH2]C(=N)[C@]1(C)O → C=C1C(=N)[SiH2]NC1C.O: 72, 18
C=C1CCCC1(N)O → C=C1CCCC1=N.O: 53, 10
CC1(C)C(=O)C1CCO → C=CC1C(=O)C1(C)C.O: 73, 13
C=C(C#N)C(N)(O)NC → C=C(C#N)C(=N)NC.O: 42, 5
N/C=C(/S)CO → C=C(S)C=N.O: 38, 9
N#CC(N)CCC(=O)O → N#CC(N)CC=C=O.O: 84, 38
CC1=C=C(N)S1.CN(O)C(Cl)Br → C/N=C(/Cl)Br.CC#CC(N)=S.O: 62, -73
C[Si@@H](O)[C@H](F)[C@](C)(N)O → C=C(N)[C@@H](F)[Si@@H](C)O.O: 60, 13
N=C(O)/C(=C\N)CO → N=C=C(C=N)CO.O: 47, 33
C/C(C#CF)=C/C(O)O → C/C(C#CF)=C/C=O.O: 48, 6
COCCC(O)=C(C)C → COCC=C=C(C)C.O: 85, 30
CC(=O)NC(N)(C#N)CC(=O)O → CC(=O)NC(N)(C#N)C=C=O.O: 82, 40
N#CC(N)(CB(O)O)CC(=O)O → N#CC(N)(C=C=O)CB(O)O.O: 79, 31
C=C(C#N)C(N)(O)NC → C=C(C#N)/C(N)=N/C.O: 43, 4